Isomers, calculated energies in kcal/mol (gas phase, electronic energies; best shapes found; ±0.5 kcal/mol)

C/C=C\N=C=S  0
C/C=C/N=C=S  1
CC1C=NC1=S  26
C[C@]12C=N[C@H]1S2  42
CC12CN1C2=S  45